Calculated reactions and barriers (gas phase, no zero-point energy; relative to separate molecules; machine-learned potential, ±0.04 eV)

C[C:4](SNS)=[CH2:3].NNC=[C:2]=C=[NH:1] → C[C:4](SNS)(/[C:2](C#[N:1])=C\NN)[CH3:3] (addition): broken N1–H5; formed C2–C4, H5–C3; ΔE = -2.51 eV, barrier 0.85 eV

C[C:4](SNS)=[CH2:3].N=C=[C:1]=C[NH:2]N → C[C:4](SNS)([C:1](=C=N)/C=[N:2]/N)[CH3:3] (addition): broken N2–H5; formed C1–C4, H5–C3; ΔE = -1.70 eV, barrier 1.24 eV

C=C(C)S[NH:3]S.N=[C:1]=[C:2]=CNN → C=C(C)S[N:3](S)[C:1](=N)/[CH:2]=C/NN (addition): broken N3–H4; formed C1–N3, C2–H4; ΔE = -1.81 eV, barrier 1.44 eV